Isomers, calculated energies in kJ/mol (gas phase, electronic energies; best shapes found)

isomer,energy
FC1CC=C(Br)C1,0
FC1CCC=C1Br,4 ± 2
C=C/C(Br)=C(\C)F,63 ± 2
C=C/C(Br)=C\CF,84 ± 2
F[C@@]1(Br)[C@H]2CC[C@H]21,145 ± 2

isomer,energy
CP1CCC(Br)OC1,0
C=P1(C)CCC(Br)O1,5 ± 2
CP1COC(CBr)C1,12 ± 2
CP(CO)C/C=C/Br,78 ± 2

isomer,energy
C=CSC(Cl)=C=O,0
S=CCOC#CCl,179 ± 2
[S-]/C=C/[O+]=C=CCl,245 ± 9

isomer,energy
N#CN1C(=O)C1(F)CO,0
O=CC(F)C(=O)N1C=N1,117 ± 3
O=C1N=C=NOCC1F,124 ± 3
N#CNOCC(F)=C=O,159 ± 3

isomer,energy
CC(Cl)=C=NC1CC1=O,0
CC(Cl)(C#N)OC1=CC1,0
CC1(Cl)OC2(C=C2)C1=N,4 ± 3

isomer,energy
C/C=N/NC=S,0
CC1SN1C=N,27 ± 2
C[C@H]1S[C@@H]2NN12,142 ± 2
C=CSC1NN1,142 ± 2
CC(S)N1C=N1,181 ± 2

isomer,energy
C=C/C=N/C(=C)N,0
C=CCNC1=NC1,105 ± 2
C=CCN1CC1=N,120 ± 2
C1=C2NCCCN12,224 ± 2

isomer,energy
C=C1CSCC1(O)Br,0
C=C(CSC)C(=O)Br,6 ± 2
CSCC(=C=O)CBr,42 ± 2
CSCC1=C(Br)OC1,154 ± 2
C=[S+]C/C(C)=C(\[O-])Br,155 ± 2

isomer,energy
CC(=O)CSCN,0
CC(C=O)SCN,26 ± 2
C=C(CO)SCN,73 ± 2
CC(=S)COCN,75 ± 2
CC1(CO)NCS1,75 ± 2
CC(=O)C[NH2+]C[S-],106 ± 2
CC1(SCN)CO1,108 ± 2
C/C(C[O-])=[S+]\CN,286 ± 2

isomer,energy
CC(=O)C#C/C=N\O,0
C=C(O)C#C/C=N\O,36 ± 2
CC(=O)C#C/C=[NH+]\[O-],36 ± 2
CC(O)=C=C=C=NO,121 ± 2
CC([O-])=C=CC=[N+]=O,161 ± 9